[R]CC(=S)OCC (loss of ethanol): computed barriers for 5 substituents R (gas phase, electronic energies; products apart; closed-shell steps only; lowest routes found; from a machine-learned potential, ±2 kJ/mol)

R = bromo: CCOC(=S)CBr → CCO.S=C=CBr

barrier relative to R = H, reaction energy (kJ/mol)
R = ethyl, 0, 149
R = H, 0, 153
R = bromo, -4, 162
R = 2-hydroxyethyl, 1, 147
R = 2-oxopropyl, 10, 160
(R = H: 328 kJ/mol)